Computed activation energies (gas phase, electronic energies; closed-shell steps only; from a machine-learned potential)

{"reactant": "CCS/N=C\\CO", "reactions_kcal_mol": [{"product": "C=C.OCCN=S", "barrier": 58.2, "error": 0.5, "type": "loss of ethylene"}, {"product": "CCSNC1CO1", "barrier": 73.6, "error": 0.5}, {"product": "CC.O/C=C\\N=S", "barrier": 73.8, "error": 0.6, "type": "loss of ethane"}, {"product": "C=C=NSCC.O", "barrier": 80.9, "error": 0.5, "type": "loss of water"}]}

{"reactant": "N=C/C=C(Br)/N=C(\\N)Cl", "reactions_kcal_mol": [{"product": "Br.N=CC=C=NC(=N)Cl", "barrier": 29.3, "error": 0.6, "type": "loss of hydrogen bromide"}]}

{"reactant": "COCOC(C)(OC)OC", "reactions_kcal_mol": [{"product": "C=C(OC)OC.COCO", "barrier": 54.5, "error": 0.4}, {"product": "COC.COCOC(C)=O", "barrier": 71.2, "error": 0.4}, {"product": "COC(C)=O.COCOC", "barrier": 74.2, "error": 0.4}, {"product": "C=O.COC(C)(OC)OC", "barrier": 77.5, "error": 0.4, "type": "loss of formaldehyde"}, {"product": "C.COC(C)(OC)OC=O", "barrier": 87.9, "error": 2.0, "type": "loss of methane"}, {"product": "CCC(OC)(OC)OCO", "barrier": 105.0, "error": 0.4}]}

{"reactant": "C[C@@]12C[C@]1(C#N)CO2", "reactions_kcal_mol": [{"product": "C=C(C#N)CC(C)=O", "barrier": 24.1, "error": 0.6}, {"product": "C=C1CC(=C=N)CO1", "barrier": 43.4, "error": 0.6}, {"product": "C=C1CC(C#N)CO1", "barrier": 58.1, "error": 2.1}, {"product": "C=O.CC1=C(C#N)C1", "barrier": 67.7, "error": 2.1, "type": "retro-[2+2] cycloaddition"}]}